Easiest reactions found, calculated (gas phase, electronic energies; relative to separate molecules; products apart, ions in contact; closed-shell steps only; from a machine-learned potential)

{"reactant": "C[C@@H](CF)[C@@H](F)COCF", "reactions_kcal_mol": [{"product": "C=C(C)C(F)COCF.F", "barrier": 65.5, "reaction_energy": 11.3, "error": 0.7, "type": "loss of hydrogen fluoride"}, {"product": "CC(/C=C/OCF)CF.F", "barrier": 67.8, "reaction_energy": 12.1, "error": 0.7, "type": "loss of hydrogen fluoride"}, {"product": "C=C(F)C(C)CF.OCF", "barrier": 78.2, "reaction_energy": 16.3, "error": 0.7}, {"product": "C=O.C[C@@H](CF)[C@@H](F)CF", "barrier": 82.8, "reaction_energy": 17.7, "error": 0.7, "type": "loss of formaldehyde"}, {"product": "C[C@@H](F)C[C@@H](F)COCF", "barrier": 95.1, "reaction_energy": -3.5, "error": 0.7}, {"product": "C/C=C(\\F)COCF.CF", "barrier": 96.2, "reaction_energy": 24.4, "error": 2.1, "type": "loss of fluoromethane"}]}

* * *

{"reactant": "CN(C)/C=C/[N+](=O)[O-].[CH2-][S+](C)C", "reactions_kcal_mol": [{"product": "C=O.CN(C)/C=C/N=O.CSC", "barrier": 33.4, "reaction_energy": -41.4, "error": 2.2, "type": "loss of formaldehyde"}, {"product": "C=[S+]C.CON([O-])/C=C/N(C)C", "barrier": 40.4, "reaction_energy": 10.8, "error": 2.2, "type": "substitution at carbon"}]}

* * *

{"reactant": "C/C=C/C(C)(N)SOO", "reactions_kcal_mol": [{"product": "C[C@@H]1C[C@@](C)(N)S[O+]1[O-]", "barrier": 85.4, "reaction_energy": 30.5, "error": 2.1}, {"product": "C.C/C=C/C(=N)SOO", "barrier": 100.7, "reaction_energy": 13.6, "error": 0.6, "type": "loss of methane"}]}

* * *

{"reactant": "C/C(=C\\S)ON.O/C=C\\C1=CC1", "reactions_kcal_mol": [{"product": "CC(C=S)(ON)C1(/C=C\\O)CC1", "barrier": 12.6, "reaction_energy": -41.6, "error": 0.8, "type": "addition"}, {"product": "C[C@@](C=S)(ON)[C@H](O)CC1=CC1", "barrier": 24.8, "reaction_energy": -14.8, "error": 0.8, "type": "addition"}, {"product": "CC(CS)(ON)O/C=C\\C1=CC1", "barrier": 30.0, "reaction_energy": -17.1, "error": 0.8, "type": "addition"}, {"product": "C[C@@]1(ON)[C@H](O)C=C2C[C@H]2[C@H]1S", "barrier": 31.3, "reaction_energy": -37.3, "error": 0.8, "type": "[4+2] cycloaddition"}]}

* * *

{"reactant": "C[C@@H]1C[C@H](C)[C@H]1S", "reactions_kcal_mol": [{"product": "CCCC(C)C=S", "barrier": 65.5, "reaction_energy": -1.0, "error": 0.5}, {"product": "CC1=CC(C)C1.S", "barrier": 75.5, "reaction_energy": 25.3, "error": 0.5, "type": "loss of hydrogen sulfide"}, {"product": "C[C@@H]1CS[C@H](C)C1", "barrier": 84.7, "reaction_energy": -19.4, "error": 2.1}]}

* * *

{"reactant": "C/C(N)=N/CS.CC1(O)C=NO1", "reactions_kcal_mol": [{"product": "C/C(N)=N/CS[C@@H]1NO[C@@]1(C)O", "barrier": 39.3, "reaction_energy": -17.3, "error": 0.8, "type": "addition"}]}

* * *

{"reactant": "C=NBC(C)=O.SC(Br)N1CC1", "reactions_kcal_mol": [{"product": "C=N[BH-](SC(Br)[NH+]1CC1)C(C)=O", "barrier": 25.9, "reaction_energy": -14.5, "error": 0.8, "type": "addition"}, {"product": "C=NBSC(Br)N1CC1.CC=O", "barrier": 32.3, "reaction_energy": -15.2, "error": 0.8}, {"product": "C=NB(SC(Br)N1CC1)C(C)=O.[H][H]", "barrier": 35.8, "reaction_energy": -11.3, "error": 0.8}]}

* * *

{"reactant": "C/C(=C\\F)CC(C)O", "reactions_kcal_mol": [{"product": "C=C(C)CF.CC=O", "barrier": 47.6, "reaction_energy": 16.7, "error": 0.6, "type": "loss of acetaldehyde"}, {"product": "C=C(C)CF.C=CO", "barrier": 64.7, "reaction_energy": 26.0, "error": 0.6}, {"product": "C/C=C/C(C)=C/F.O", "barrier": 71.3, "reaction_energy": 10.6, "error": 0.6, "type": "loss of water"}, {"product": "C=CC/C(C)=C/F.O", "barrier": 72.0, "reaction_energy": 16.5, "error": 0.6, "type": "loss of water"}, {"product": "C[C@@H]1C[C@H](C)O[C@H]1F", "barrier": 75.1, "reaction_energy": -17.3, "error": 0.6}, {"product": "CC(C)=CF.CC=O", "barrier": 89.8, "reaction_energy": 14.4, "error": 0.6, "type": "loss of acetaldehyde"}, {"product": "C.C/C(=C\\F)CC=O", "barrier": 92.4, "reaction_energy": 13.6, "error": 0.6, "type": "loss of methane"}]}

* * *

{"reactant": "C/[O+]=C(\\O)Cc1ccc(F)cc1", "reactions_kcal_mol": [{"product": "COC(O)[CH+]c1ccc(F)cc1", "barrier": 50.9, "reaction_energy": 34.6, "error": 0.8, "type": "[1,2] hydrogen shift"}, {"product": "C/[O+]=C(\\O)[C@H]1[C@@H]2C=C(F)C=C[C@@H]21", "barrier": 63.2, "reaction_energy": 34.4, "error": 1.0}, {"product": "C[OH+]/C(O)=C/c1ccc(F)cc1", "barrier": 82.6, "reaction_energy": 42.0, "error": 0.8, "type": "[1,3] hydrogen shift"}]}

* * *

{"reactant": "C=CC(C)(C)N1SS1.CSCC(=S)S", "reactions_kcal_mol": [{"product": "CSCC(=S)SC(C)C(C)(C)N1SS1", "barrier": 20.0, "reaction_energy": -26.2, "error": 1.0, "type": "addition"}, {"product": "CS/C=C(\\S)SC(C)C(C)(C)N1SS1", "barrier": 28.3, "reaction_energy": -18.1, "error": 1.0, "type": "addition"}, {"product": "CSCC(=S)SCCC(C)(C)N1SS1", "barrier": 46.4, "reaction_energy": -26.1, "error": 1.0, "type": "addition"}, {"product": "CSCC(=S)C(CS)C(C)(C)N1SS1", "barrier": 62.6, "reaction_energy": -14.3, "error": 1.0}]}

* * *

{"reactant": "C=C[C@@]1(C)CN[C@@H]1P", "reactions_kcal_mol": [{"product": "C=CC(C)(C=P)CN", "barrier": 43.6, "reaction_energy": -8.3, "error": 0.6}, {"product": "C/C=C(/C)CNC=P", "barrier": 54.5, "reaction_energy": -15.6, "error": 2.1}, {"product": "C=CC1(C)C=[PH2]NC1", "barrier": 64.7, "reaction_energy": 7.8, "error": 0.6, "type": "[1,2] shift of a group"}, {"product": "C=CC1(C)C=NC1.P", "barrier": 67.5, "reaction_energy": 20.3, "error": 2.1}]}

* * *

{"reactant": "BC1=CSCC1O", "reactions_kcal_mol": [{"product": "O[BH2-]C1=CC[S+]=C1", "barrier": 32.5, "reaction_energy": 12.2, "error": 0.5, "type": "[1,3] shift of a group"}, {"product": "B1OC2CSC=C12.[H][H]", "barrier": 50.1, "reaction_energy": 14.0, "error": 0.5, "type": "loss of hydrogen"}, {"product": "Bc1ccsc1.O", "barrier": 59.0, "reaction_energy": -5.3, "error": 0.5, "type": "loss of water"}, {"product": "B/C(C=S)=C(/C)O", "barrier": 61.6, "reaction_energy": 7.5, "error": 0.5}, {"product": "[BH2-]1[O+]2[C@@H]3CSC[C@]132", "barrier": 66.3, "reaction_energy": 19.9, "error": 0.5}, {"product": "BC(C=S)C(=C)O", "barrier": 74.6, "reaction_energy": 25.7, "error": 0.5}, {"product": "B/C(C=O)=C/SC", "barrier": 87.8, "reaction_energy": 11.7, "error": 0.5}, {"product": "[BH2-]1C2C3C[S+]1C2O3", "barrier": 88.4, "reaction_energy": 21.0, "error": 0.5}]}